Calculated relative energies of isomers, kcal/mol (gas phase, no zero-point energy; best shapes found; ±0.6 kcal/mol)

isomer,energy
CC1CB(Cl)CCO1,0.0
CC1C[BH-](Cl)CC=[O+]1,30.1
C[C@H]1CB[C@@H](Cl)CO1,38.3
C=C(Cl)BCC(C)O,46.5
CC1=[O+]CC(Cl)[BH2-]C1,53.9
C[C@H]1C[BH2-][C@@H](Cl)C=[O+]1,63.5
B=CC(C)OCCCl,85.0

---

isomer,energy
C/C=C\[SiH](N)OC(C)=S,0.0
CC[SiH](C=N)SC(C)=O,29.8
CCC(=N)[SiH2]OC(C)=S,31.9
CC[C@H]1N[Si@@H]1OC(C)=S,34.8

---

isomer,energy
C=C/C(Cl)=C(O)\C=C\C,0.0
C=C/C(Cl)=C(O)/C=C/C,3.7
C/C=C1/C(O)=C(Cl)C1C,10.0
CC=C=C(O)/C(Cl)=C/C,19.6

---

isomer,energy
CCC/C(=C\C=N)N(C)O,0.0
CCCC(=C=CN)N(C)O,18.2
CCCC#CC(N)ONC,23.3
CCCC(=C=C[NH-])[NH+](C)O,50.2

---

isomer,energy
C/C=N/COC(C)=O,0.0
C=NC(C)OC(C)=O,1.2
C=NC(C)OC(=C)O,28.2

---

isomer,energy
CCCC(SC)C(=O)Cl,0.0
CCCC(Cl)(C=O)SC,11.4
CCC[C@H]1SC[C@]1(O)Cl,11.8
CCC/C(SC)=C(\O)Cl,18.0